Calculated reactions, lowest barriers found (gas phase, no zero-point energy; relative to separate molecules; products apart, ions in contact; closed-shell steps only)

Start: C1CC2(C1)CO2.SC1=CN1
* OCC1(NC=C=S)CCC1, ΔE -79 ± 1 kcal/mol   barrier 27 ± 2 kcal/mol
* OCC1(N2C=C2S)CCC1, ΔE -36 ± 1 kcal/mol   barrier 48 ± 1 kcal/mol
Start: CC1(N)CCO1
* C=C(C)N.C=O, ΔE 15 ± 1 kcal/mol   barrier 39 ± 1 kcal/mol  (retro-[2+2] cycloaddition)
* CC(=N)CCO, ΔE -10 ± 1 kcal/mol   barrier 54 ± 1 kcal/mol
* C=C.CC(N)=O, ΔE -6 ± 1 kcal/mol   barrier 55 ± 1 kcal/mol  (retro-[2+2] cycloaddition)
* CC1=CCO1.N, ΔE 26 ± 1 kcal/mol   barrier 76 ± 1 kcal/mol  (loss of ammonia)
* C=C1CCO1.N, ΔE 23 ± 1 kcal/mol   barrier 79 ± 1 kcal/mol  (loss of ammonia)
Start: C=NC(=C)C(=C)CCC
* C=C(CCC)C1=NCC1, ΔE -1 ± 1 kcal/mol   barrier 38 ± 1 kcal/mol  (ring closure (ring of 4))
* C=C.C=NC(=C)C(=C)C, ΔE 25 ± 1 kcal/mol   barrier 58 ± 1 kcal/mol  (loss of ethylene)
* C#N.C=C=C(C)CCC, ΔE 16 ± 1 kcal/mol   barrier 58 ± 1 kcal/mol  (loss of hydrogen cyanide)
* C#CCCC.C=C=NC, ΔE 44 ± 1 kcal/mol   barrier 79 ± 1 kcal/mol
Start: COCC=C=C(C)Cl
* C=C/C=C(\C)Cl.C=O, ΔE -7 ± 1 kcal/mol   barrier 43 ± 1 kcal/mol  (loss of formaldehyde)
* CC#C/C=C/OC.Cl, ΔE 9 ± 1 kcal/mol   barrier 52 ± 1 kcal/mol  (loss of hydrogen chloride)
* C=C=C=CCOC.Cl, ΔE 26 ± 1 kcal/mol   barrier 61 ± 1 kcal/mol  (loss of hydrogen chloride)
* C=C=C=C(C)Cl.CO, ΔE 22 ± 1 kcal/mol   barrier 70 ± 1 kcal/mol  (loss of methanol)
Start: CC(C)=C(CO)NN
* CC(C)/C(C[O-])=[NH+]/N, ΔE 42 ± 1 kcal/mol   barrier 50 ± 1 kcal/mol  ([1,4] hydrogen shift)
* CC(C)/C(C[O-])=[NH+]\N, ΔE 44 ± 1 kcal/mol   barrier 50 ± 1 kcal/mol  ([1,4] hydrogen shift)
* C=C(C)C(=N)CO.N, ΔE -15 ± 1 kcal/mol   barrier 52 ± 2 kcal/mol  (loss of ammonia)
* CC(C)/C(CO)=N/N, ΔE -11 ± 1 kcal/mol   barrier 60 ± 1 kcal/mol  ([1,3] hydrogen shift)
* CC(C)/C(CO)=[NH+]/[NH-], ΔE 8 ± 1 kcal/mol   barrier 68 ± 1 kcal/mol  ([1,4] hydrogen shift)
* CC1(C)C(CO)N1N, ΔE 9 ± 1 kcal/mol   barrier 69 ± 1 kcal/mol
Start: C=C(O)CSC(=C)C
* C=C(O)CCC(C)=S, ΔE -4 ± 1 kcal/mol   barrier 31 ± 1 kcal/mol  ([3,3] sigmatropic shift)
* CC1(C)CC(=O)CS1, ΔE -29 ± 1 kcal/mol   barrier 43 ± 1 kcal/mol
* C=C1CSC(C)(C)O1, ΔE -12 ± 1 kcal/mol   barrier 46 ± 1 kcal/mol
Start: CC(C)=C=C(Cl)C(N)N
* C=C(C)C#CC(N)N.Cl, ΔE 19 ± 1 kcal/mol   barrier 48 ± 1 kcal/mol  (loss of hydrogen chloride)
* CC(C)C#CCl.N=CN, ΔE 20 ± 1 kcal/mol   barrier 56 ± 1 kcal/mol
* CC(C)=C=C(Cl)C=N.N, ΔE 11 ± 1 kcal/mol   barrier 57 ± 1 kcal/mol  (loss of ammonia)
* CC(C)=CC(Cl)=C(N)N, ΔE -23 ± 1 kcal/mol   barrier 63 ± 1 kcal/mol  ([1,3] hydrogen shift)
* CC(C)C1=C(Cl)C(N)N1, ΔE -2 ± 1 kcal/mol   barrier 91 ± 1 kcal/mol
Start: CO[C@@]1(F)C[C@H](S)OC(F)=N1
* COC(F)(CC=S)NC(=O)F, ΔE -7 ± 1 kcal/mol   barrier 37 ± 1 kcal/mol
* C=CS.CO/C(F)=N/C(=O)F, ΔE 18 ± 1 kcal/mol   barrier 42 ± 1 kcal/mol  (retro-[4+2] cycloaddition)
* C=CS.CO/C(F)=N\C(=O)F, ΔE 22 ± 1 kcal/mol   barrier 44 ± 1 kcal/mol  (retro-[4+2] cycloaddition)
* COC(F)(CC=S)/N=C(\O)F, ΔE 9 ± 1 kcal/mol   barrier 50 ± 1 kcal/mol
* C=O.FC1=N[C@@H](F)O[C@@H](S)C1, ΔE 25 ± 1 kcal/mol   barrier 61 ± 1 kcal/mol  (loss of formaldehyde)
Start: C=CNN.SC#CCOCl
* C/C=[NH+]\N.[S-]C#CCOCl, ΔE -11 ± 1 kcal/mol   barrier 2 ± 1 kcal/mol  (hydrogen transfer between molecules)
* CC(NN)C(S)=C=COCl, ΔE -25 ± 1 kcal/mol   barrier 32 ± 1 kcal/mol  (addition)
Start: C[C@@H](N)/C(O)=C1/C[C@]1(C)N
* C/C(N)=C(\C)C(=O)C(C)N, ΔE -40 ± 1 kcal/mol   barrier 34 ± 1 kcal/mol
Start: NC1(N)CCC1(F)N=O
* N=C(N)CC/C(F)=N\O, ΔE -31 ± 1 kcal/mol   barrier 7 ± 1 kcal/mol
* N=C(N)CC/C(F)=N/O, ΔE -30 ± 1 kcal/mol   barrier 13 ± 1 kcal/mol
* N=C(N)CC/C(F)=[NH+]/[O-], ΔE -13 ± 1 kcal/mol   barrier 58 ± 1 kcal/mol
* N[C@@]12CC[C@]1(F)N(O)N2, ΔE 20 ± 1 kcal/mol   barrier 60 ± 1 kcal/mol
Start: C=NC(/C=C/N)(NO)OC
* C=NC(/C=C/N)=[NH+]/[O-].CO, ΔE 6 ± 1 kcal/mol   barrier 33 ± 1 kcal/mol  (loss of methanol)
* C=NC(/C=C/N)=N/O.CO, ΔE 0 ± 1 kcal/mol   barrier 43 ± 1 kcal/mol  (loss of methanol)
* C#N.CO/C(=C/CN)NO, ΔE 9 ± 1 kcal/mol   barrier 51 ± 1 kcal/mol  (loss of hydrogen cyanide)
* C/N=C(/C=C/N)OC.N=O, ΔE 23 ± 2 kcal/mol   barrier 52 ± 1 kcal/mol
* C=NC(/C=C/N)=N\O.CO, ΔE 2 ± 1 kcal/mol   barrier 56 ± 1 kcal/mol  (loss of methanol)